Computed reactions, easiest found (electronic energies, gas phase; reactants and products apart; from a machine-learned potential)

CC1SC=CS1
  C/C=[S+]\C=C/[S-]   activation energy 42.0 ± 0.5 kcal/mol; ΔE = +40.2 ± 0.5 kcal/mol  (ring opening)
  CC1S[C]CS1   activation energy 60.4 ± 0.4 kcal/mol; ΔE = +40.1 ± 0.4 kcal/mol  ([1,2] hydrogen shift)
  CC1=[S+][CH-]CS1   activation energy 67.8 ± 0.4 kcal/mol; ΔE = +35.7 ± 0.5 kcal/mol  (hydrogen shift)
  C=CSCC=S   activation energy 72.6 ± 2.1 kcal/mol; ΔE = +23.0 ± 0.4 kcal/mol
  C1=CSCCS1   activation energy 74.2 ± 0.4 kcal/mol; ΔE = +1.3 ± 0.4 kcal/mol

N/C=C\ON.OC1C=CS1
  N=C[C@H](ON)[C@@H]1C[C@H](O)S1   activation energy 27.3 ± 0.7 kcal/mol; ΔE = -31.6 ± 0.7 kcal/mol  (addition)
  N=C[C@H](ON)[C@H]1C[C@H](O)S1   activation energy 32.5 ± 0.7 kcal/mol; ΔE = -31.5 ± 0.7 kcal/mol  (addition)

O=C(F)OC1C=CN1
  N=C/C=C/OC(=O)F   activation energy 25.1 ± 0.6 kcal/mol; ΔE = -17.2 ± 0.6 kcal/mol  (ring opening)
  N=CC(C=O)C(=O)F   activation energy 41.1 ± 0.6 kcal/mol; ΔE = -17.4 ± 0.6 kcal/mol
  C1=CN=C1.O=C(O)F   activation energy 44.1 ± 0.6 kcal/mol; ΔE = +45.6 ± 0.6 kcal/mol
  O=C(F)OC1=[NH+][CH-]C1   activation energy 62.4 ± 0.6 kcal/mol; ΔE = +32.0 ± 0.6 kcal/mol  ([1,2] hydrogen shift)
  O=C(F)O[C@H]1[C@@H]2CN21   activation energy 75.5 ± 0.6 kcal/mol; ΔE = +15.2 ± 0.6 kcal/mol
  F[C@H]1O[C@@H]2C=N[C@@H]2O1   activation energy 80.1 ± 0.6 kcal/mol; ΔE = +9.1 ± 0.6 kcal/mol

CCBOC=O
  BOC=O.C=C   activation energy 38.0 ± 0.4 kcal/mol; ΔE = +36.7 ± 0.4 kcal/mol  (loss of ethylene)
  BCC.O=C=O   activation energy 39.3 ± 0.4 kcal/mol; ΔE = +25.6 ± 0.4 kcal/mol  (loss of carbon dioxide)
  CCBO.[C-]#[O+]   activation energy 61.9 ± 0.4 kcal/mol; ΔE = +1.5 ± 0.4 kcal/mol  (loss of carbon monoxide)
  OC1CCBO1   activation energy 81.1 ± 0.4 kcal/mol; ΔE = -3.6 ± 0.4 kcal/mol
  O=CCCBO   activation energy 84.7 ± 0.4 kcal/mol; ΔE = -0.5 ± 0.4 kcal/mol

C=NCC[SiH3].COC(O)N=N
  CO/C(O)=N/NCNCC[SiH3]   activation energy 29.1 ± 0.8 kcal/mol; ΔE = -35.8 ± 0.8 kcal/mol  (addition)
  C=NCC[SiH2]N=N.COCO   activation energy 70.2 ± 0.8 kcal/mol; ΔE = -4.0 ± 0.8 kcal/mol

C#CPCC12N=S1N2.CC(C)=C(S)Cl
  CC(C)(C=C=PCC12N=S1N2)C(S)Cl   activation energy 30.3 ± 1.0 kcal/mol; ΔE = -28.6 ± 1.0 kcal/mol  (addition)
  C#CPCC1NSN1C(C)(C)C(=S)Cl   activation energy 33.4 ± 1.0 kcal/mol; ΔE = -0.9 ± 1.0 kcal/mol
  C#CPCC1(C(S)(Cl)C(=C)C)NSN1   activation energy 41.6 ± 1.1 kcal/mol; ΔE = +2.9 ± 1.0 kcal/mol
  C#CPCC12N=S1N2C(C)(C)C(S)Cl   activation energy 47.9 ± 1.0 kcal/mol; ΔE = -17.6 ± 1.0 kcal/mol  (addition)
  C=C(PCC12N=S1N2)SC(Cl)=C(C)C   activation energy 51.2 ± 2.2 kcal/mol; ΔE = -35.8 ± 1.0 kcal/mol  (addition)